Computed reactions, easiest found (electronic energies, gas phase; relative to separate molecules; machine-learned potential, ±0.7 kcal/mol)

product, barrier, reaction energy (kcal/mol)

# C=P.CC(Cl)OS(C)(=O)=O
C=S(=O)(OPC)OC(C)Cl	41.9	14.8  (addition)
C=PO[SH](C)(=O)OC(C)Cl	58.5	28.6  (addition)
C=S(=O)(OCP)OC(C)Cl	59.2	36.5  (addition)
CS(=O)(=O)OC(Cl)CCP	72.7	-23.8  (addition)

# C=CO.CCOS(C)(=O)=O
CCOS(C)(=O)(O)CC=O	45.1	35.0  (addition)
C=COS(C)(=O)(O)OCC	47.9	44.1  (addition)
C=S(=O)(OCC)OC(C)O	51.3	24.2  (addition)
C=S(=O)(OCC)OCCO	70.3	37.8  (addition)